Computed reactions, easiest found (gas phase, no zero-point energy; products apart; machine-learned potential)

Reactant: CCCC(C)(CC)N=S
Product: CCC1(C)CCC[NH+]1[S-]
Barrier: 145 ± 9 kJ/mol
Reaction energy: -64 ± 9 kJ/mol

Reactant: CCCC(C)(CC)N=S
Product: C=CC.CC/C(C)=N/S
Barrier: 157 ± 9 kJ/mol
Reaction energy: +14 ± 9 kJ/mol

* * *

Reactant: [BH3-][O+]=C=CC
Product: BO/C=C/C
Barrier: 38 ± 2 kJ/mol
Reaction energy: -218 ± 1 kJ/mol

Reactant: [BH3-][O+]=C=CC
Product: BO[C]CC
Barrier: 148 ± 2 kJ/mol
Reaction energy: +24 ± 1 kJ/mol

Reactant: [BH3-][O+]=C=CC
Product: [BH3-][OH+]C#CC
Barrier: 349 ± 2 kJ/mol
Reaction energy: +114 ± 2 kJ/mol